Computed reactions and their energies (gas phase, electronic energies; ±0.4 kcal/mol)

# OC=C=C=C1CCCC1
* O=CC=C=C1CCCC1, ΔE = -18.9 kcal/mol  ([1,3] hydrogen shift)
* OCC#CC1=CCCC1, ΔE = -6.2 kcal/mol  ([1,5] hydrogen shift)